Calculated relative energies of isomers, kJ/mol (electronic energies, gas phase; best shapes found; ±2 kJ/mol)

C/N=N/SC#CN  0
C=NNSC#CN  9
C=N/N=[S+]\[C-]=C\N  71
C/N=N/S[C]C=N  94

---

C=C(C)C(C=O)N(C)O  0
C=C(C)/C(=C/O)N(C)O  11
C=C(C)[C@H]1[C@@H](O)ON1C  30